Isomers, calculated energies in kJ/mol (electronic energies, gas phase; best shapes found; from a machine-learned potential)

isomer,energy
FBCC1C=CC1,0
F[C@@H]1C[C@@H]2CB[C@@H]21,189 ± 2
B=C[C@H]1C[C@@H](F)C1,258 ± 2

isomer,energy
CC1(C)SCNC1O,0
CSC(C)(C)/C=N\O,166 ± 2
CC1(C)SCC1NO,189 ± 2
C=C(C)C(CS)NO,210 ± 2

isomer,energy
C=C[C@H]1C[C@H](OC)O[SiH2]1,0
CO[C@@H]1O[SiH2][C@H]2[C@H](C)[C@@H]12,5 ± 3
CC[C@@H]1C=[SiH]O[C@H]1OC,109 ± 3

isomer,energy
O=C1CC(F)C(Cl)=C1Cl,0
O=C1C(Cl)=C(Cl)CC1F,13 ± 3
C=C/C(Cl)=C(/Cl)C(=O)F,41 ± 3
O=C(Cl)/C(Cl)=C1/CC1F,157 ± 3
O=C=C(Cl)[C@@]1(Cl)C[C@H]1F,180 ± 3

isomer,energy
CN1CCC(=O)COS1,0
C=CC(=O)COSNC,66 ± 3
C=CC1(O)COSN1C,82 ± 3
C=C/C(O)=C\OSNC,95 ± 3
C=C=C(O)COSNC,169 ± 3

isomer,energy
CCC(F)CCC(C)=O,0
C[C@@H]1CC[C@H](F)[C@H](C)O1,5 ± 3
CCCCC(F)C(C)=O,16 ± 3
C/C=C(/F)CCC(C)O,66 ± 3
C=CCC[C@H](F)[C@H](C)O,77 ± 3
C=C[C@@H](F)CC[C@@H](C)O,80 ± 3
C=CO[C@@H](C)[C@@H](F)CC,102 ± 3

isomer,energy
[O+]#CCO,0
O=CC=[OH+],54 ± 1
[OH+]=C1CO1,69 ± 1

isomer,energy
C[BH2-]/[NH+]=C(/CCN)CCO,0
CBC(N)(CCN)CCO,55 ± 3
C[BH-]1C(C[NH3+])C1(N)CCO,150 ± 3

isomer,energy
CC1=C[C@@H](F)N=C=C[C@@H]1F,0
C=C(C)C(F)=C=C=NCF,28 ± 3
C=C(C)C(F)C#C/N=C/F,33 ± 3
C[C@@]12C[C@@H](F)N=C=C1[C@@H]2F,109 ± 3
C[C@@]12C[C@H](F)N=C=C1[C@H]2F,132 ± 3
C[C@@]12CC(=C=N[C@H]1F)[C@H]2F,142 ± 3

isomer,energy
O=C1C=NC=C1F,0
O=C1C2C(F)=CN12,190 ± 2
O=C1[C@@H]2N=C[C@]12F,212 ± 2